Computed reactions, easiest found (gas phase, electronic energies; products apart; closed-shell steps only; from a machine-learned potential, ±0.03 eV)

From CO/C(CCF)=N\CCC(C)=O
1. C=C1CCNC(CCF)(OC)O1; barrier 1.75 eV, ΔE 0.24 eV
2. C=NC(CCF)(OC)OC(=C)C; barrier 1.92 eV, ΔE 0.98 eV
3. CO/C(=C/CF)NCCC(C)=O; barrier 2.52 eV, ΔE 0.25 eV
4. C=C/C(=N/CCC(C)=O)OC.F; barrier 2.63 eV, ΔE 0.61 eV
5. C.CC(=O)C/C=N\C(=O)CCF; barrier 2.97 eV, ΔE -0.16 eV
6. CO/C(CCF)=N\C/C=C(\C)O; barrier 2.98 eV, ΔE 0.49 eV
7. COC(C)(O)C[CH-][N+]#CCCF; barrier 3.01 eV, ΔE 1.75 eV

From C#CC/C(=N/C)OC
1. C#C/C=C(/NC)OC; barrier 2.33 eV, ΔE 0.10 eV
2. C.C#CCC(=O)N=C; barrier 3.02 eV, ΔE 0.02 eV
3. C#CC=C=NC.CO; barrier 3.07 eV, ΔE 1.28 eV

From C=CCC/N=C(\CCC(C)=O)OC
1. C=CCCNC1(OC)CCC(=C)O1; barrier 2.46 eV, ΔE 0.37 eV
2. C=CCC/N=C(\C=C)OC.CC=O; barrier 3.86 eV, ΔE 1.31 eV

From CO/C(CC(F)F)=N/CS
1. CO/C(CC(F)F)=[NH+]/C[S-]; barrier 1.50 eV, ΔE 1.08 eV
2. CN(CS)C(=O)CC(F)F; barrier 2.38 eV, ΔE -0.79 eV
3. COC(/C=C/F)=N/CS.F; barrier 2.90 eV, ΔE 0.88 eV

From CC/N=C(\COC)OC
1. C=C(NCC)OC.C=O; barrier 2.80 eV, ΔE 0.68 eV
2. C=C(/N=C/C)OC.CO; barrier 3.54 eV, ΔE 0.70 eV
3. C=O.CCN[C]COC; barrier 3.72 eV, ΔE 2.42 eV

From C/N=C(\CC#N)OC
1. CN(C)C(=O)CC#N; barrier 2.37 eV, ΔE -0.77 eV
2. C#N.C=NC(=C)OC; barrier 2.84 eV, ΔE 1.50 eV
3. C=NC1(OC)CC1=N; barrier 3.60 eV, ΔE 2.21 eV
4. C/N=C(\C=C=N)OC; barrier 3.69 eV, ΔE 0.92 eV
5. C=O.CN[C]CC#N; barrier 3.70 eV, ΔE 2.44 eV